Calculated reactions, lowest barriers found (gas phase, no zero-point energy; products apart; closed-shell steps only)

{"reactant": "C=C(CO)N(C)CCF", "reactions_kcal_mol": [{"product": "C/N=C(\\C)CO.C=CF", "barrier": 62.9, "reaction_energy": 11.7, "error": 0.7}, {"product": "C=C(CO)NC.C=CF", "barrier": 79.8, "reaction_energy": 17.9, "error": 0.6}, {"product": "CC/C(CO)=N/CCF", "barrier": 87.8, "reaction_energy": -9.9, "error": 2.1, "type": "[1,3] shift of a group"}, {"product": "C=CN(C)CCF.C=O", "barrier": 102.2, "reaction_energy": 20.1, "error": 0.6, "type": "loss of formaldehyde"}]}

* * *

{"reactant": "C#C[C@@H](C(C)=O)[C@@H](C)F", "reactions_kcal_mol": [{"product": "C#C/C(=C\\C)C(C)=O.F", "barrier": 56.3, "reaction_energy": 7.5, "error": 0.6, "type": "loss of hydrogen fluoride"}, {"product": "Cc1occc1C(C)F", "barrier": 57.1, "reaction_energy": -31.0, "error": 0.6}, {"product": "C#C/C=C(\\C)O.C=CF", "barrier": 59.4, "reaction_energy": 32.8, "error": 0.6}, {"product": "C=C=CC(C)=O.C=CF", "barrier": 60.1, "reaction_energy": 23.1, "error": 0.6}, {"product": "C#CC(C=C)C(C)=O.F", "barrier": 62.1, "reaction_energy": 17.2, "error": 0.6, "type": "loss of hydrogen fluoride"}, {"product": "C[C@@H]1OC=C=C1[C@@H](C)F", "barrier": 62.1, "reaction_energy": 35.5, "error": 0.6}, {"product": "C#C/C(=C(/C)O)C(C)F", "barrier": 64.0, "reaction_energy": 2.5, "error": 0.6, "type": "[1,3] hydrogen shift"}, {"product": "C=C=CC(C)F.C=C=O", "barrier": 68.7, "reaction_energy": 26.3, "error": 0.6, "type": "loss of ketene"}]}